Computed activation energies (electronic energies, gas phase; relative to separate molecules; closed-shell steps only; from a machine-learned potential, ±0.6 kcal/mol)

CCC(C)(C)SN
  C.CCC(C)=S=N   barrier 84 kcal/mol
  CCC(C)(N)SC   barrier 91 kcal/mol
  CC(C)(C)CSN   barrier 94 kcal/mol

CCC(C)(N)OC(O)O
  CCC(C)(N)OC=O.O   barrier 38 kcal/mol
  CCC(C)(N)O.O=CO   barrier 39 kcal/mol
  CCC(C)=N.OC(O)O   barrier 40 kcal/mol
  C=C(CC)OC(O)O.N   barrier 77 kcal/mol
  C/C=C(\C)OC(O)O.N   barrier 81 kcal/mol

CO[SiH2]C(C)[SiH2]NO
  CO[SiH2][C@@H](C)[Si@H](N)O   barrier 47 kcal/mol
  CO[SiH2]C(C)N[SiH2]O   barrier 49 kcal/mol
  C/C=[SiH]\NO.CO[SiH3]   barrier 63 kcal/mol

CC(=O)NC1CN1.CC(=O)O
  C/C(=N/C1CN1)OC(C)(O)O   barrier 49 kcal/mol

BC#CC#CC.C#CCCNC
  BC1=C=C=C(C)C=C1CCNC   barrier 35 kcal/mol

CC(=O)O.NC1CN1
  CC(O)(O)N1CC1N   barrier 38 kcal/mol
  CC(O)(O)NC1CN1   barrier 38 kcal/mol
  CC(=O)NC1CN1.O   barrier 42 kcal/mol

C=COC.OB(O)C1CN1
  CO[C@@H](C)N1C[C@@H]1B(O)O   barrier 58 kcal/mol
  C=CC1CN1.COB(O)O   barrier 75 kcal/mol
  CO[C@@H](C)[C@@]1(B(O)O)CN1   barrier 90 kcal/mol

C/C(CO)=N\C1OC(=N)P1Br
  CC(CO)=[N+]=CP(Br)C(=N)[O-]   barrier 23 kcal/mol
  CC1(CO)N=CP(Br)C(=N)O1   barrier 29 kcal/mol
  C/C(CO)=N\C=O.N=C=PBr   barrier 38 kcal/mol
  C=C(CO)/N=C/OC(=N)PBr   barrier 50 kcal/mol